Computed reactions, easiest found (gas phase, no zero-point energy; reactants and products apart; closed-shell steps only; ±3 kJ/mol)

Reactions of C/C(=C/N)C(=O)SN

| product | barrier (kJ/mol) | reaction energy (kJ/mol) | kind |
|---|---|---|---|
| C/C(C=N)=C(/O)SN | 59 | 57 | [1,5] hydrogen shift |
| C/C(C=N)=C(\[O-])[SH+]N | 190 | 162 | [1,5] hydrogen shift |


Reactions of C/C(=C\N)NC1NCCN1N

| product | barrier (kJ/mol) | reaction energy (kJ/mol) | kind |
|---|---|---|---|
| C/C(CN)=N\C1NCCN1N | 273 | -2 | [1,3] hydrogen shift |
| C[C@H](C=N)N[C@H]1NCCN1N | 308 | -4 | [1,3] hydrogen shift |
| C=NC(N/C(C)=C/N)N(C)N | 461 | 58 |  |


Reactions of C=C=C(C(=C)C)C(C)Cl

| product | barrier (kJ/mol) | reaction energy (kJ/mol) | kind |
|---|---|---|---|
| C=C1CC(C)=C1C(C)Cl | 150 | -25 | ring closure (ring of 4) |
| C#C/C(=C\C)C(=C)C.Cl | 210 | 68 | loss of hydrogen chloride |
| C=C=C(C=C)C(=C)C.Cl | 215 | 86 | loss of hydrogen chloride |
| C=C(C)C#CC.C=CCl | 258 | 109 |  |
| C#CC(=C(C)C)C(C)Cl | 329 | 1 | [1,5] hydrogen shift |
| C#CC.CC#CC(C)Cl | 331 | 163 |  |


Reactions of C[C@H]1SCC[C@@]1(C)F

| product | barrier (kJ/mol) | reaction energy (kJ/mol) | kind |
|---|---|---|---|
| C=C1CCSC1C.F | 243 | 78 | loss of hydrogen fluoride |
| CC1=CCSC1C.F | 244 | 61 | loss of hydrogen fluoride |
| C[C@H](F)[C@]1(C)CCS1 | 292 | 72 |  |
| C[C@@H]1CCS[C@]1(C)F | 320 | -1 |  |
| CC1(F)CCSCC1 | 408 | -9 |  |


Reactions of CCC(C)=C=C=C(N)Cl

| product | barrier (kJ/mol) | reaction energy (kJ/mol) | kind |
|---|---|---|---|
| CCC(C)=C=C=C=N.Cl | 154 | 82 | loss of hydrogen chloride |
| CC1(C#CC(N)Cl)CC1 | 322 | 9 |  |


Reactions of CP1OC1(O)S.O=C1CC=C1F

| product | barrier (kJ/mol) | reaction energy (kJ/mol) | kind |
|---|---|---|---|
| CP1O[C@]1(O)S[C@@H]1CC(O)=C1F | 197 | -54 | addition |
| CP(C(=O)O)/C(F)=C\CC(=O)S | 206 | -250 |  |
| C/C=C(/F)C(=O)SC1(O)OP1C | 208 | -154 |  |


Reactions of COC(SC)C(C)C

| product | barrier (kJ/mol) | reaction energy (kJ/mol) | kind |
|---|---|---|---|
| C=S.COCC(C)C | 260 | 113 |  |
| CO.CSC=C(C)C | 282 | 58 | loss of methanol |


Reactions of C1=CCCSC=1.CC(N)NC#N

| product | barrier (kJ/mol) | reaction energy (kJ/mol) | kind |
|---|---|---|---|
| C[C@H](N)N=C=N[C@H]1C=CCCS1 | 55 | -186 | addition |